Isomers, calculated energies in kcal/mol (electronic energies, gas phase; best shapes found; machine-learned potential, ±0.6 kcal/mol)

| isomer | energy |
|---|---|
| CC(=C=O)C(O)=S | 0.0 |
| CC(=C=O)C(=O)S | 0.6 |
| CC1=C(S)OC1=O | 18.7 |
| O=C1C/C1=C(\O)S | 46.4 |

| isomer | energy |
|---|---|
| C[C@H]1C[C@@](F)(Cl)[C@]1(C)N | 0.0 |
| C=C[C@@](C)(N)[C@](C)(F)Cl | 1.4 |
| C[C@@H]1N[C@@]1(C)[C@](C)(F)Cl | 9.2 |
| C=[C-][C@@](C)([NH3+])[C@](C)(F)Cl | 70.6 |

| isomer | energy |
|---|---|
| C=N/C(C(=O)O)=C(\N)COC | 0.0 |
| C=NC(=C(O)O)/C(N)=C/OC | 21.6 |
| C/N=C(/C(=[NH2+])COC)C(=O)[O-] | 24.4 |

| isomer | energy |
|---|---|
| CC(=N)/C=C(\O)C(C)C | 0.0 |
| CC(=N)CC(=O)C(C)C | 3.6 |
| CC(=N)/C=C(/O)C(C)C | 13.9 |
| CC1=CC(O)(C(C)C)N1 | 28.5 |
| CC(C)[C@@]1(O)[C@H]2[C@H](C)N21 | 45.4 |